Loss of formaldehyde, calculated barrier and reaction energy (gas phase, electronic energies; reactants and products apart; closed-shell steps only)

(barrier, reaction energy; kcal/mol)
C=C[N+](=O)[O-].C=[N+]=[N-]>>C=CN=O.C=O.N#N  31.2 ± 2.1  -56.9 ± 0.6
CN(N)C(O)(OCO)C(=N)O>>C=O.CN(N)C(O)(O)C(=N)O  52.9 ± 0.8  15.1 ± 0.8
C/C(=N\CO)OC(C)(O)F>>C=O.CC(=N)OC(C)(O)F  54.0 ± 0.7  14.5 ± 0.7
C/C(P)=C(\CN)NC=O>>C=O.CC(=P)C(=N)CN  54.5 ± 0.7  35.7 ± 0.6
OCC1(Br)N=COC1=S>>C=O.S=C1OCN=C1Br  56.5 ± 0.6  23.4 ± 0.6
CO[C@]1(O)C=C[C@H]2CC=C1O2>>C=O.OC1=CCC2CC=C1O2  63.8 ± 0.4  21.5 ± 0.5